Isomers, calculated energies in kcal/mol (electronic energies, gas phase; best shapes found; ±0.6 kcal/mol)

C=C1CCC(=O)C1S < C=C1OC[C@]2(C)S[C@H]12 < C=C1CO[C@]2(C)S[C@H]12 < C=C1COC(=C)C1S < C#CC(S)C(=C)CO
0.0, 12.4, 14.3, 20.9, 49.4